Calculated relative energies of isomers, kJ/mol (gas phase, electronic energies; best shapes found)

Nc1ccc(-c2cc(ON=O)no2)cc1 < Nc1ccc(-c2cc([N+](=O)[O-])no2)cc1 < Nc1ccc(-c2cc(=[N+]=O)n([O-])o2)cc1
0, 19 ± 4, 143 ± 4

CCCCCC#N < CC1CCCC1=N < N=CC1CCCC1 < CCCCC=C=N
0, 3 ± 2, 29 ± 2, 116 ± 2

COC(=O)C=C=N < CC1C=NOC1=O < COc1ccno1 < CO/N=C\C=C=O
0, 23 ± 2, 90 ± 2, 160 ± 2

C=Cc1cc(C(=O)O)on1 < C=CC1=NOC2(C1)OC2=O < C=C=C1C=C(C(=O)O)ON1
0, 179 ± 3, 192 ± 3

COC(Cl)C/N=C(\O)CC=O < COC(Cl)C/N=C(/O)CC=O < COC(Cl)/C=N\C(O)=C/CO < COC(Cl)CN1OCCC1=O < COC(Cl)CN1OCC=C1O
0, 7 ± 3, 105 ± 3, 106 ± 3, 201 ± 3

CC[C@@]1(C)SSC(=S)[C@@]1(C)N < C[C@@]1(SS)CCC(=S)[C@@]1(C)N < C[C@@]1(SS)CC=C(S)[C@@]1(C)N < CC(=N)C(=S)CCC(C)SS
0, 26 ± 3, 42 ± 3, 76 ± 3